Isomers, calculated energies in kJ/mol (gas phase, no zero-point energy; best shapes found; from a machine-learned potential, ±1.9 kJ/mol)

C=C1CC=C(C)[C@H]1[C@H](O)CC < C=C=C1[C@H](C)CCCC[C@H]1O < C=C=C([C@H](C)C=C)[C@H](O)CC
0, 62, 138